Lowest calculated barriers found (electronic energies, gas phase; reactants and products apart)

From CNC#CNO.NNC(=O)Cl

| product | barrier (kcal/mol) | reaction energy (kcal/mol) | kind |
|---|---|---|---|
| CN(C#CNO)C(=O)NN.Cl | 22.9 ± 0.8 | -6.3 ± 0.8 |  |
| CNC(=C=NO)C(O)(Cl)NN | 28.0 ± 0.8 | -18.7 ± 0.8 | addition |
| CNC#CNOC(O)(Cl)NN | 39.7 ± 0.8 | 1.3 ± 0.8 | addition |
| CN=C=C(NO)OC(Cl)NN | 50.3 ± 0.8 | -0.5 ± 0.8 | addition |

---

From COCC(=O)OC.N

| product | barrier (kcal/mol) | reaction energy (kcal/mol) | kind |
|---|---|---|---|
| COCC(N)(O)OC | 40.4 ± 0.6 | 2.9 ± 0.6 | addition |
| CO.COCC(N)=O | 44.5 ± 0.6 | 0.5 ± 0.6 |  |

---

From C=CC(=C)C.COC(C)=O

| product | barrier (kcal/mol) | reaction energy (kcal/mol) | kind |
|---|---|---|---|
| COC1(C)CC(C)=CCO1 | 40.9 ± 0.4 | -7.3 ± 0.4 | [4+2] cycloaddition |
| C=CC(=C)CC(C)(O)OC | 44.6 ± 0.4 | 6.2 ± 0.4 | addition |
| C=CC(C)(C)OC(=C)OC | 48.4 ± 0.4 | 16.3 ± 0.4 | addition |
| C=C=C(C)CC(C)(O)OC | 54.8 ± 0.4 | 16.9 ± 0.4 | addition |
| C=C(C)CCOC(=C)OC | 55.0 ± 0.4 | 15.5 ± 0.4 | addition |
| COC(=O)CCC=C(C)C | 55.3 ± 2.0 | -20.6 ± 0.4 | addition |
| C=CC(C)COC(=C)OC | 56.6 ± 0.4 | 17.3 ± 0.4 | addition |
| C/C=C(/C)CCOC(C)=O | 57.3 ± 2.1 | -23.4 ± 0.4 | addition |